Lowest calculated barriers found (gas phase, electronic energies; reactants and products apart; ±2 kJ/mol)

**O=C(O)C[SiH3].O=C[SiH2]Cl**

| product | barrier (kJ/mol) | reaction energy (kJ/mol) | kind |
|---|---|---|---|
| O=C(C[SiH3])OC(O)[SiH2]Cl | 28 | -69 | addition |
| O=C[Si@H](Cl)O[C@@H](O)C[SiH3] | 127 | -127 | addition |

**CN1CC=C=C(O)C1**

| product | barrier (kJ/mol) | reaction energy (kJ/mol) | kind |
|---|---|---|---|
| O[C@]12CN3C[C@H]1[C@H]2C3 | 173 | -150 |  |
| C#CC(=C)O.C=NC | 191 | 52 | retro-[4+2] cycloaddition |
| C[NH+]1CC#C[C-](O)C1 | 301 | 252 | hydrogen shift |
| CN(C)CC=C=C=O | 336 | -36 |  |
| CN1C=CC#CC1.O | 403 | 117 | loss of water |

**C[C@H]1O[C@](O)(F)[C@H]1O**

| product | barrier (kJ/mol) | reaction energy (kJ/mol) | kind |
|---|---|---|---|
| C[C@@H](O)[C@H](O)C(=O)F | 165 | -63 |  |
| CC([CH-][OH2+])OC(=O)F | 276 | 229 |  |